Calculated reaction path (gas phase, electronic energies; ±0.6 kcal/mol)

CC1(O)O/C(=C(\P)Cl)OS1 → CC(O)=S=O.O=C=C(P)Cl (retro-[3+2] cycloaddition)

Reactant (Å):
C -0.68 -0.29 -2.42
C 0.33 -0.11 -1.32
O 1.17 0.93 -1.66
O -0.35 0.16 -0.10
C 0.39 -0.23 0.98
C 0.12 0.15 2.23
P -1.09 1.41 2.73
Cl 1.08 -0.49 3.52
O 1.45 -1.02 0.65
S 1.21 -1.65 -0.89
H -0.19 -0.60 -3.33
H -1.42 -1.03 -2.13
H -1.17 0.67 -2.59
H 1.92 0.94 -1.06
H -1.82 1.42 1.52
H -1.99 0.53 3.37

Transition state (Å), 27.7 kcal/mol above it:
C -0.36 -0.42 -2.78
C 0.43 -0.42 -1.53
O 1.07 0.69 -1.25
O -0.96 -0.19 0.19
C -0.08 -0.25 1.06
C 0.16 0.44 2.21
P -0.92 1.75 2.83
Cl 1.53 0.05 3.21
O 1.07 -1.21 0.72
S 0.77 -1.88 -0.71
H 0.24 -0.01 -3.59
H -0.71 -1.41 -3.02
H -1.22 0.23 -2.62
H 1.52 0.61 -0.39
H -1.70 1.85 1.66
H -1.88 0.95 3.50

Product (Å), at 10.3 kcal/mol:
C -0.04 -0.34 -3.04
C 0.51 -0.53 -1.68
O 0.72 0.54 -0.93
O -1.52 -1.15 1.25
C -0.84 -0.43 1.84
C -0.13 0.48 2.48
P -0.69 2.20 2.55
Cl 1.35 0.03 3.26
O 1.40 -1.63 0.37
S 0.89 -1.98 -1.00
H 0.64 0.26 -3.63
H -0.18 -1.31 -3.52
H -1.00 0.16 -2.98
H 1.09 0.20 -0.09
H -1.35 2.23 1.31
H -1.88 2.04 3.30

Bond lengths, start to saddle to product (Å; atoms in order): C2–O4 1.43, 2.22, 3.62; C5–O9 1.37, 1.53, 2.94


C1[C@H]2[C@@H]1[C@@H]2[C@H]1CO1 → C=C/C=C\C1CO1

Reactant (Å):
C -0.03 -0.69 0.91
C -0.65 0.10 -0.18
C -0.48 -1.37 -0.34
C -1.02 -1.80 0.98
C 0.22 1.00 -1.00
C 1.13 1.96 -0.38
O 1.62 0.75 -0.96
H 0.98 -0.64 1.29
H -1.66 0.48 -0.03
H 0.14 -1.90 -1.04
H -2.06 -1.56 1.22
H -0.67 -2.74 1.37
H -0.16 1.23 -1.99
H 1.19 2.01 0.70
H 1.41 2.86 -0.92

Transition state (Å), 44.3 kcal/mol above it:
C 0.30 -0.34 1.16
C -0.50 0.23 0.10
C -0.16 -1.29 0.08
C -1.15 -2.06 0.72
C 0.16 0.97 -1.02
C 1.26 1.91 -0.79
O 1.50 0.62 -1.35
H 0.02 -0.42 2.20
H -1.54 0.52 0.24
H 0.51 -1.66 -0.68
H -1.93 -1.55 1.26
H -1.06 -3.13 0.84
H -0.47 1.13 -1.89
H 1.62 2.04 0.22
H 1.42 2.74 -1.48

Product (Å), at -25.7 kcal/mol:
C -0.77 -0.27 0.84
C -0.80 0.93 0.23
C -0.12 -1.49 0.37
C -0.18 -2.63 1.07
C -0.16 1.35 -1.03
C 1.26 1.71 -1.10
O 0.78 0.50 -1.67
H -1.30 -0.36 1.78
H -1.37 1.72 0.71
H 0.42 -1.45 -0.57
H -0.71 -2.68 2.01
H 0.30 -3.53 0.72
H -0.82 1.86 -1.73
H 1.86 1.58 -0.21
H 1.59 2.45 -1.81

Changing bonds at start, saddle and product (Å; atoms numbered as listed): C1–C4 1.49, 2.29, 2.44; C2–C3 1.49, 1.56, 2.51


CC1(BS)CCOC1 → C=C(C)CCOBS

Reactant (Å):
C -1.23 -0.63 1.32
C -0.32 0.05 0.30
B -1.22 0.96 -0.62
S -1.69 0.69 -2.31
C 0.62 -0.93 -0.42
C 1.81 -0.06 -0.82
O 1.72 1.14 -0.04
C 0.74 0.93 0.96
H -0.63 -1.23 2.02
H -1.94 -1.30 0.83
H -1.80 0.10 1.90
H -1.72 1.94 -0.15
H -1.01 -0.43 -2.56
H 0.17 -1.44 -1.27
H 0.93 -1.70 0.29
H 2.76 -0.55 -0.62
H 1.78 0.23 -1.87
H 0.37 1.91 1.28
H 1.17 0.41 1.83

Transition state (Å), 33.6 kcal/mol above it:
C -1.17 -1.47 0.91
C -0.16 -0.42 0.51
B -0.86 1.03 -0.17
S -1.75 0.81 -1.80
C 0.92 -0.68 -0.52
C 1.38 0.77 -0.87
O 0.52 1.68 -0.16
C 0.38 0.51 1.43
H -0.69 -2.34 1.35
H -1.72 -1.78 0.02
H -1.88 -1.06 1.62
H -1.61 1.62 0.56
H -0.85 0.08 -2.47
H 1.75 -1.26 -0.12
H 0.52 -1.21 -1.39
H 2.40 0.97 -0.57
H 1.28 0.97 -1.94
H -0.25 0.95 2.19
H 1.45 0.67 1.58

Product (Å), at -22.8 kcal/mol:
C -0.50 -2.18 1.34
C 0.10 -0.84 1.05
B -0.88 2.31 -1.23
S -1.38 1.68 -2.86
C 0.33 -0.56 -0.42
C 0.97 0.77 -0.76
O 0.12 1.86 -0.45
C 0.40 0.03 2.02
H 0.12 -2.98 0.93
H -1.48 -2.27 0.88
H -0.61 -2.34 2.41
H -1.52 3.23 -0.84
H -0.51 0.67 -2.99
H 0.96 -1.36 -0.82
H -0.63 -0.65 -0.94
H 1.88 0.91 -0.18
H 1.24 0.80 -1.82
H 0.22 -0.24 3.05
H 0.79 1.01 1.82

Changing bonds at start, saddle and product (Å; atoms numbered as listed): C2–B3 1.58, 1.75, 4.01; O7–C8 1.42, 1.98, 3.09; B3–O7 3.00, 1.53, 1.34